Calculated start, saddle point and product (gas phase, electronic energies; ±0.6 kcal/mol)

C1=C2NCCC(C1)CO2 → C=CCCNC(=O)C=C

Reactant (Å):
C -0.871 0.478 1.432
C -0.332 1.312 0.530
N -1.053 1.588 -0.647
C -0.680 0.444 -1.542
C -0.459 -0.905 -0.811
C 0.619 -0.980 0.322
C -0.004 -0.718 1.721
C 1.654 0.102 0.132
O 1.043 1.386 0.422
H -1.947 0.398 1.465
H -0.736 2.447 -1.083
H -1.475 0.306 -2.274
H 0.234 0.688 -2.092
H -1.414 -1.254 -0.413
H -0.175 -1.606 -1.600
H 1.116 -1.951 0.288
H -0.615 -1.556 2.052
H 0.783 -0.560 2.460
H 2.046 0.130 -0.886
H 2.485 -0.020 0.828

Transition state (Å), 33 kcal/mol above it:
C -1.072 -0.251 1.366
C -1.059 0.946 0.621
N -1.718 0.838 -0.638
C -0.763 0.168 -1.569
C 0.105 -0.947 -0.954
C 1.065 -0.560 0.186
C 0.237 -0.657 1.762
C 1.659 0.721 0.099
O -0.219 1.844 0.836
H -1.829 -0.985 1.134
H -1.880 1.772 -0.995
H -0.094 0.911 -2.010
H -1.336 -0.272 -2.385
H -0.533 -1.767 -0.624
H 0.707 -1.330 -1.780
H 1.781 -1.351 0.401
H 0.817 0.033 2.359
H 0.326 -1.680 2.112
H 2.400 1.022 0.826
H 1.488 1.388 -0.729

Product (Å), at -25 kcal/mol:
C -1.602 -0.436 1.559
C -0.925 0.848 1.211
N -0.514 1.008 -0.078
C -0.456 -0.000 -1.119
C 0.724 -0.954 -0.991
C 2.074 -0.340 -1.220
C -1.993 -0.654 2.814
C 2.319 0.870 -1.721
O -0.761 1.730 2.039
H -1.769 -1.183 0.796
H 0.021 1.852 -0.210
H -0.420 0.521 -2.076
H -1.386 -0.564 -1.123
H 0.704 -1.404 0.005
H 0.589 -1.780 -1.697
H 2.918 -0.966 -0.957
H -1.818 0.100 3.568
H -2.485 -1.573 3.096
H 3.332 1.215 -1.863
H 1.531 1.553 -2.013

Changing bonds at start, saddle and product (Å; atoms numbered as listed): C6–C7 1.55, 1.78, 5.74; C8–O9 1.45, 2.31, 4.93


O=C1O[C@@H](F)[C@H]2C[C@@H]12 → O=C[C@H]1C[C@H]1C(=O)F

Reactant (Å):
O 2.332 -0.921 -1.145
C 1.315 -0.428 -0.767
O 0.297 -0.111 -1.636
C -0.717 0.635 -1.002
F -1.908 0.021 -1.264
C -0.411 0.649 0.472
C -0.355 -0.713 1.080
C 0.914 -0.045 0.612
H -0.761 1.623 -1.456
H -0.680 1.510 1.058
H -0.488 -0.782 2.148
H -0.741 -1.541 0.505
H 1.683 0.238 1.310

Transition state (Å), 58 kcal/mol above it:
O 1.842 -1.365 -1.352
C 1.146 -0.721 -0.718
O 0.598 1.011 -1.673
C -0.477 0.880 -1.050
F -0.735 -0.852 -1.321
C -0.314 0.758 0.458
C -0.579 -0.513 1.184
C 0.801 -0.228 0.614
H -1.412 1.271 -1.450
H -0.265 1.691 1.001
H -0.624 -0.448 2.262
H -1.165 -1.279 0.712
H 1.662 -0.070 1.244

Product (Å), at 11 kcal/mol:
O 2.193 -1.630 -0.862
C 1.133 -1.171 -0.615
O 0.075 1.514 -1.913
C -0.658 1.252 -0.995
F 0.072 -1.415 -1.423
C -0.162 0.844 0.362
C -0.668 -0.372 1.052
C 0.759 -0.338 0.543
H -1.753 1.338 -1.099
H 0.079 1.697 0.985
H -0.808 -0.343 2.121
H -1.350 -1.007 0.506
H 1.562 -0.235 1.254

Bond lengths, start to saddle to product (Å; atoms in order): C2–O3 1.38, 2.05, 3.16; C4–F5 1.37, 1.77, 2.80; C2–F5 3.29, 1.98, 1.36